Calculated reactions, lowest barriers found (electronic energies, gas phase; relative to separate molecules; from a machine-learned potential, ±0.05 eV)

Start: C#N.FC(F)(F)c1ccc(CCCl)cc1

| product | barrier (eV) | reaction energy (eV) | kind |
|---|---|---|---|
| FC(F)(F)C1=C[C@H]2C=N[C@@H]1C=C2CCCl | 1.93 | 0.92 | [4+2] cycloaddition |
| FC(F)(F)[C@@]12C=C[C@@](CCCl)(C=C1)C=N2 | 1.99 | 1.02 | [4+2] cycloaddition |
| N=CC1C=C(C(F)(F)F)C=C/C1=C/CCl | 2.11 | 0.90 | addition |
| C=NC1C=C(C(F)(F)F)C=C/C1=C\CCl | 2.47 | 1.31 | addition |
| FC(F)(F)c1ccc(CC/N=C\Cl)cc1 | 3.00 | -0.31 |  |